Addition, calculated barrier (gas phase, no zero-point energy; relative to separate molecules; closed-shell steps only)

(barrier; kcal/mol)
BC.O=C1C=C([SiH3])C(=O)N1 → CB[C@@H]1C(=O)NC(=O)[C@H]1[SiH3]: -2.3 ± 0.8
C=CN(C)C.N#CC1=CC(=O)NC1=O → C[N+](C)=CCC1C(=O)NC([O-])=C1C#N: 7.1 ± 1.0
Cl.N=C=NCF → N/C(Cl)=N/CF: 15.5 ± 0.4
C=CO.COC1=CC(=O)NC1=O → COC1=CC(=O)NC1(O)CC=O: 21.0 ± 0.9
CC(=O)O.O=C1C=C(Cl)C(=O)N1 → CC(O)(O)OC1=NC(=O)C(Cl)=C1: 24.0 ± 0.9
CCC#CC#N.NC1=CCC1O → CC/C=C(\C#N)[C@@H]1C[C@@H](O)C1=N: 27.8 ± 0.9
C=P.N=C=NCC(=O)O → CPO/C(O)=C/N=C=N: 27.9 ± 0.6
C1=CCC=C1.N=C=NCBr → N=C(/N=C\Br)C1C=CCC1: 33.4 ± 0.7
Br.O=C1C=C(c2ccc(F)cc2)C(=O)N1 → O=C1NC(=O)C(Br)/C1=C1/C=CC(F)=CC1: 33.5 ± 1.1
C=C(C)C(=O)Br.NN1C/C1=C/P → C=C(C)[C@@H](Br)O[C@@]1(C=P)CN1N: 34.0 ± 0.9
Cc1ccc(C2=CC(=O)NC2=O)cc1.O=[O+][O-] → Cc1ccc(C2=CC(=O)NC2=O)c(OOO)c1: 34.5 ± 2.3
C=CC(=C)C.CCN=C=N → C=C(C)CCN(C#N)CC: 35.0 ± 0.7
O=C1C=CC(=O)N1.O=[O+][O-] → O=C1C=CC(=O)N1OOO: 35.2 ± 2.1
O=C1C=C(S)C(=O)N1.S → O=C1NC(O)(S)C=C1S: 35.3 ± 0.7
CCN=C=N.c1c[nH]cn1 → C/C=N\C(=N)C1CN=CN1: 38.5 ± 0.7
N=C=NCCO.O=CO → OCCN=C=NC(O)O: 44.6 ± 0.6
CN=C=N.c1cc[nH]c1 → CN=C=NC1CC=CN1: 44.8 ± 0.6
C=CC=C.O=C1C=CC(=O)N1 → C=CC(C)OC1=NC(=O)C=C1: 44.9 ± 0.8
C#N.CC(=O)NCN=C=N → CC(=O)N/C=N\C(=N)C=N: 45.5 ± 0.7
C#N.N=C=NCC(F)F → C=NC(=N)/N=C\C(F)F: 48.0 ± 0.6
COC(=O)C1=CC(=O)NC1=O.Cl → COC(=O)C1(Cl)CC(=O)NC1=O: 48.6 ± 0.8
CC#CC1=CC(=O)NC1=O.Cl → CC#C[C@@H]1C(=O)NC(=O)[C@H]1Cl: 50.9 ± 0.8
COC(=O)C1=CC(=O)NC1=O.c1ccncc1 → COC(=O)C1=CC(OC2CC=CC=N2)=NC1=O: 65.0 ± 1.2
C/N=C(\Cl)C=N.SC/C=C1/CO1 → C/N=C(Cl)/C=N/[C@@H](CS)[C@H]1CO1: 85.3 ± 0.9
C=CCCOC.COCC(O)F → COCCCCC(O)(F)COC: 91.7 ± 0.9